Calculated reaction energies (gas phase, electronic energies; products apart; ±0.6 kcal/mol)

Reactions of CCC(Br)/N=C(/C)S

| product | reaction energy (kcal/mol) |
|---|---|
| Br.CC/C=N/C(C)=S | 16.2 |
| CC/C(Br)=N/C(C)=S.[H][H] | 27.8 |
| C=C(S)NC(Br)CC | 5.4 |

Reactions of CC#CC1=C(C)NCN=C1

| product | reaction energy (kcal/mol) |
|---|---|
| C=N/C=C(/C#CC)C(C)=N | 19.8 |
| CC#CC1=CNCN=C1C | 0.2 |

Reactions of C=C/C(OC(C)N)=C(/C)[SiH3]

| product | reaction energy (kcal/mol) |
|---|---|
| C=CC(=O)C(C)[SiH3].C=CN | 6.4 |